[R]C1C(=O)NC1CC=C (retro-[2+2] cycloaddition): calculated barriers against R (electronic energies, gas phase; closed-shell steps only; lowest routes found; machine-learned potential, ±0.8 kcal/mol)

R = cyclopropyl: C=CC[C@@H]1NC(=O)[C@H]1C1CC1 → C=CC/C=C/C1CC1.N=C=O

barrier, kcal/mol
C=CC[C@@H]1NC(=O)[C@H]1C(F)(F)F → C=CC/C=C/C(F)(F)F.N=C=O: 52.8
C=CC[C@@H]1NC(=O)[C@H]1N(C)C → C=CC/C=C/N(C)C.N=C=O: 51.9
C=CC[C@@H]1NC(=O)[C@H]1CF → C=CC/C=C/CF.N=C=O: 50.0
C=CC[C@@H]1NC(=O)[C@H]1C1CC1 → C=CC/C=C/C1CC1.N=C=O: 55.8
C=CCC1CC(=O)N1 → C=CCC=C.N=C=O: 51.1